Loss of acetaldehyde, calculated reaction energy and barrier (electronic energies, gas phase; products apart; closed-shell steps only; from a machine-learned potential)

reaction energy, barrier in kcal/mol
C=C[C@](C)(P)O[C@H](C)O → C=CC(C)(O)P.CC=O: +10.8 ± 0.6, 44.2 ± 0.6
CC(O)C=C=CCO → C=C=CCO.CC=O: +15.1 ± 0.3, 84.7 ± 0.4
C=COC(Cl)CCl → CC=O.Cl/C=C/Cl: +11.3 ± 0.5, 54.1 ± 0.5
CC#COC(C)N → CC#CN.CC=O: +7.3 ± 0.5, 56.0 ± 0.5
C[C@@H](C[C@H](C)O)SCBr → CC(C)SCBr.CC=O: +13.1 ± 0.6, 95.5 ± 0.6
C[C@H](O)O[C@@H]1[C@@H](C)N1C → CC=O.C[C@@H]1[C@@H](O)N1C: +13.7 ± 0.6, 49.7 ± 0.6
CCOC/C(Cl)=C(\C)BS → C=C(Cl)C(C)BS.CC=O: +3.7 ± 0.7, 48.9 ± 0.7
CC(O)C=C=CCO → C#CCCO.CC=O: +14.4 ± 0.3, 46.2 ± 0.3
C=COC(Cl)CCl → CC=O.Cl/C=C\Cl: +10.6 ± 0.5, 56.8 ± 0.5
CCP(N)C(=N)CC=O → CC=O.CCP(N)C#N: +1.7 ± 0.6, 78.7 ± 0.7